Calculated relative energies of isomers, kJ/mol (gas phase, no zero-point energy; best shapes found; ±3 kJ/mol)

isomer,energy
C/C=C(/OC)C(C)CBr,0
CO/C=C(/C)C(C)CBr,10
CO[C][C@@H](C)[C@@H](C)CBr,193

isomer,energy
N=[S+][C-]1OCO/C1=C/O,0
NO/C=C1/OCOC1=S,48
O=C1SNOCC12CO2,83
N=S=C1OCOC12CO2,96
C1OC2=C(O1)SNOC2,97